Loss of hydrogen bromide, calculated (electronic energies, gas phase; products apart; closed-shell steps only; machine-learned potential, ±3 kJ/mol)

reaction energy, barrier in kJ/mol
CC[C@H](N)[C@@](F)(Br)CC>>Br.C/C=C(\F)C(N)CC  88  183
CC#CCC(=S)Br>>Br.CC#CC=C=S  87  188
COC(=S)C[C@H](CO)[C@@H](C)Br>>Br.C=CC(CO)CC(=S)OC  97  249
CN(CC(Cl)CCO)OBr>>Br.C=[N+]([O-])CC(Cl)CCO  -8  80
C/C=C/CC(C)=C=CBr>>Br.C#C/C(C)=C/C=C/C  55  194
C=C(COP(C)Br)OC>>Br.C=POCC(=C)OC  203  236